Easiest reactions found, calculated (gas phase, electronic energies; products apart; closed-shell steps only; from a machine-learned potential)

reaction, barrier, reaction energy (kcal/mol)
C/C=C(\O)C(=C=S)OC -> COC1=C(O)C(C)C1=S | 20.0 ± 0.7 | -12.3 ± 0.6
C/C=C(\O)C(=C=S)OC -> C/C=C(\O)C#CS.C=O | 50.3 ± 0.6 | 20.3 ± 0.7
C/C=C(\O)C(=C=S)OC -> C/[O+]=C1\C([S-])=C(O)C1C | 51.8 ± 0.6 | -2.2 ± 0.6
C/C=C(\O)C(=C=S)OC -> CO[C@@H]1C(=O)[C@@H](C)C1=S | 64.8 ± 0.7 | -7.9 ± 0.6
CCC1=C(C)OCC1ON -> CCC1=CCOC1C.N=O | 49.2 ± 0.7 | 31.3 ± 2.1
CCC1=C(C)OCC1ON -> CCC1=C(C)OCC1=O.N | 73.9 ± 0.7 | -44.1 ± 0.7
CCC1=C(C)OCC1ON -> C=C=C(CC)C(CO)ON | 85.5 ± 0.7 | 29.4 ± 0.7
C=C1C(=O)CC1(C)C=N -> C=C1[C@@H]2NC(=O)C[C@]12C | 51.2 ± 0.6 | -9.4 ± 0.6
C=C1C(=O)CC1(C)C=N -> C=CC(=O)CC(=C)C=N | 68.3 ± 2.2 | -3.9 ± 0.6
C=C1C(=O)CC1(C)C=N -> C=C=C(O)CC(C)=C=N | 75.6 ± 0.6 | 30.2 ± 0.6
C=C1C(=O)CC1(C)C=N -> C=CC(C)(C=N)C=C=O | 79.2 ± 0.7 | 4.2 ± 0.6
C=C1C(=O)CC1(C)C=N -> C[C@@]12C=N[C@]1(C)C(=O)C2 | 86.6 ± 0.6 | 8.4 ± 0.7
CCSC(P)P(N)F -> CCS.NP(F)C=P | 55.9 ± 0.6 | 22.1 ± 0.6
CCSC(P)P(N)F -> CCS/C(P)=P\N.F | 56.4 ± 0.6 | 37.1 ± 0.6
CCSC(P)P(N)F -> CCS/C(P)=P/F.N | 57.8 ± 0.6 | 30.9 ± 0.6
CCSC(P)P(N)F -> CCSC(P)P=N.F | 62.3 ± 0.6 | 45.8 ± 0.6
CCSC(P)P(N)F -> CCSP(F)C(N)P | 71.8 ± 0.6 | 8.6 ± 0.6
CCSC(P)P(N)F -> C=C.NP(F)C(P)S | 75.1 ± 0.6 | 26.4 ± 0.6
CCSC(P)P(N)F -> CCSCP.N=PF | 85.2 ± 0.6 | 26.1 ± 0.6
C/C(CN)=N\CF -> C=NC(=C)CN.F | 55.1 ± 0.5 | 16.9 ± 0.5
C/C(CN)=N\CF -> C=NC(C)(F)CN | 57.6 ± 0.5 | -4.5 ± 0.5
C/C(CN)=N\CF -> C/C(=C\N)NCF | 62.1 ± 0.5 | -1.3 ± 0.5
C/C(CN)=N\CF -> C=C(C)/N=C/F.N | 79.6 ± 0.5 | 8.8 ± 0.5
C/C=C(\C)C(O)OCC -> C/C=C(\C)C=O.CCO | 43.0 ± 0.4 | 8.2 ± 0.4
C/C=C(\C)C(O)OCC -> CCO/C=C(\C)C(C)O | 61.9 ± 0.4 | 5.2 ± 0.4
C/C=C(\C)C(O)OCC -> CCOC(=O)C(C)CC | 66.9 ± 0.4 | -27.4 ± 0.4
CC1=C(Br)[SiH](F)S1 -> CC#CBr.F[SiH]=S | 49.9 ± 0.5 | 50.6 ± 0.5
CC1=C(Br)[SiH](F)S1 -> CC1=C([SiH](F)Br)S1 | 51.8 ± 0.5 | 12.7 ± 0.5
CC1=C(Br)[SiH](F)S1 -> CC(=C/Br)/[S+]=[Si-]/F | 64.8 ± 0.5 | 18.3 ± 0.5
C=NCC(C)(C)C(C)(C)CF -> C=C(C)C(C)(C)CF.C=NC | 57.5 ± 0.8 | 21.9 ± 0.8
C=NCC(C)(C)C(C)(C)CF -> C=NCC(C)(C)C(=C)C.CF | 90.3 ± 2.1 | 23.3 ± 0.8